Calculated barriers for different R in [R]CC(=O)ON=C (electronic energies, gas phase; products apart; closed-shell steps only; lowest routes found; ±0.6 kcal/mol)

R = isopropenyl: C=NOC(=O)CC(=C)C → C=C(C)C=C=O.C=NO

| R | barrier (kcal/mol) | reaction energy (kcal/mol) |
|---|---|---|
| methoxycarbonyl | 71 | 27 |
| isopropenyl | 72 | 29 |
| allyl | 74 | 35 |
| 2-hydroxyethyl | 74 | 33 |
| cyclopropyl | 75 | 33 |
| trifluoromethyl | 75 | 33 |